Easiest reactions found, calculated (gas phase, electronic energies; relative to the pair in contact; products in contact; machine-learned potential, ±0.5 kcal/mol)

reaction, barrier, reaction energy (kcal/mol)
N=C=NCCCl.[NH4+]>>N.[NH2+]=C=NCCCl  2.3  1.7